Loss of water: 15 computed examples (electronic energies, gas phase; closed-shell steps only)

barrier in kcal/mol
C=CCC(O)(OC)C(C)=O | C=C/C=C(\OC)C(C)=O.O | 80.3 ± 0.4
COC(O)(S)CC(C)C | CO/C(S)=C\C(C)C.O | 68.0 ± 0.6
COC(O)(CO)CC(F)(F)F | CO/C(=C/O)CC(F)(F)F.O | 72.1 ± 0.8
C=CCC(O)(C#N)OC | C=C/C=C(/C#N)OC.O | 69.0 ± 0.6
COC(O)(CCC(=O)O)C(C)(C)C | COC(O)(CC=C=O)C(C)(C)C.O | 81.3 ± 0.5
CCC(O)OC | C/C=C\OC.O | 67.5 ± 0.3
C=C(C)C(O)(S)CCCN | C=C(C)C(=S)CCCN.O | 42.8 ± 0.7
C#CCCC(O)OC | C#CC/C=C/OC.O | 69.7 ± 0.3
O=CCN(O)CBr | O.O=CC/N=C/Br | 65.9 ± 0.5
COC(C)(O)Br | C=C(Br)OC.O | 76.7 ± 0.4
C#CC(C)(N)N(N)O | C#CC(C)(N)N=N.O | 35.2 ± 0.6
COC(O)CF | CO/C=C\F.O | 73.7 ± 0.4
COC(O)C[Si](C)(C)C | CO/C=C/[Si](C)(C)C.O | 73.1 ± 0.6
COC(O)(CN)CO | CO/C(=C/O)CN.O | 75.6 ± 0.6
CO[C@](C)(O)[C@H]1CO1 | C=C(OC)C1CO1.O | 75.7 ± 0.3